Easiest reactions found, calculated (gas phase, electronic energies; products apart; closed-shell steps only; from a machine-learned potential)

**C=CC(O)S/C=C/c1ccc(N)cc1**
  C=CC=O.Nc1ccc(/C=C/S)cc1   barrier 196 ± 9 kJ/mol, energy change 47 ± 4 kJ/mol
  C=C=CO.Nc1ccc(CC=S)cc1   barrier 263 ± 4 kJ/mol, energy change 158 ± 4 kJ/mol

---

**O=[N+]([O-])N[C@H]1CCC[C@H](Cl)C1**
  [O-]/[N+](O)=N\[C@H]1CCC[C@H](Cl)C1   barrier 159 ± 3 kJ/mol, energy change 31 ± 3 kJ/mol  ([1,3] hydrogen shift)
  N=C1CCCC(Cl)C1.O=NO   barrier 219 ± 3 kJ/mol, energy change -1 ± 3 kJ/mol
  ON1N[C@@H]2C[C@@H](Cl)CC[C@@H]2O1   barrier 300 ± 9 kJ/mol, energy change 49 ± 3 kJ/mol

---

**CC(O)(CF)CS**
  C=C(CF)CS.O   barrier 301 ± 2 kJ/mol, energy change 76 ± 2 kJ/mol  (loss of water)
  C/C(=C\F)CS.O   barrier 318 ± 2 kJ/mol, energy change 65 ± 2 kJ/mol  (loss of water)
  CC(F)(CO)CS   barrier 319 ± 2 kJ/mol, energy change -1 ± 2 kJ/mol
  C=S.CC(O)CF   barrier 352 ± 2 kJ/mol, energy change 125 ± 2 kJ/mol
  CC(=O)CF.CS   barrier 381 ± 2 kJ/mol, energy change 62 ± 2 kJ/mol  (loss of methanethiol)
  C.O=C(CF)CS   barrier 390 ± 2 kJ/mol, energy change 57 ± 2 kJ/mol  (loss of methane)

---

**C=CSC(C=C)CCO**
  OCC/C=C/CCC=S   barrier 95 ± 3 kJ/mol, energy change -16 ± 3 kJ/mol  ([3,3] sigmatropic shift)
  OCC/C=C\CCC=S   barrier 132 ± 3 kJ/mol, energy change -4 ± 3 kJ/mol  ([3,3] sigmatropic shift)
  C=C[C-](CCO)/[S+]=C\C   barrier 241 ± 3 kJ/mol, energy change 113 ± 3 kJ/mol  ([1,4] hydrogen shift)
  C=CO.C=CS/C=C\C   barrier 247 ± 3 kJ/mol, energy change 79 ± 3 kJ/mol
  C=C=CCCO.CC=S   barrier 247 ± 3 kJ/mol, energy change 130 ± 3 kJ/mol
  CC1CC=C(CCO)S1   barrier 282 ± 3 kJ/mol, energy change -110 ± 3 kJ/mol
  C=CSC(C=C)C=C.O   barrier 300 ± 3 kJ/mol, energy change 55 ± 3 kJ/mol  (loss of water)